Calculated reactions, lowest barriers found (gas phase, electronic energies; relative to separate molecules; products apart, ions in contact; closed-shell steps only)

Reactions of CN1C=C2SC21Cl

| product | reaction energy (kcal/mol) | barrier (kcal/mol) |
|---|---|---|
| C[N+]1=CC([S-])=C1Cl | -17.3 ± 2.1 | 7.9 ± 0.5 |
| C/N=C/C1=C(Cl)S1 | -29.5 ± 0.5 | 13.2 ± 0.5 |

Reactions of CC/C(CCl)=C(/C)F

| product | reaction energy (kcal/mol) | barrier (kcal/mol) |
|---|---|---|
| C=C(F)C(=C)CC.Cl | 16.9 ± 0.6 | 43.3 ± 0.6 |
| C=C(CC)C(C)(F)Cl | -0.5 ± 0.6 | 50.8 ± 0.6 |
| C=C=C(CC)CCl.F | 27.1 ± 0.6 | 72.4 ± 0.6 |
| CC/C(F)=C(/C)CCl | -0.2 ± 0.6 | 106.3 ± 0.6 |

Reactions of CO[C@H](Br)[C@@H](C)C(Cl)=C=S

| product | reaction energy (kcal/mol) | barrier (kcal/mol) |
|---|---|---|
| Br.CO/C=C(/C)C(Cl)=C=S | 20.7 ± 0.7 | 38.4 ± 0.7 |
| CO[C@]1(Br)[C@@H](C)[C@]1(Cl)C=S | 7.8 ± 0.7 | 43.9 ± 2.1 |
| C/C=C(\Br)OC.SC#CCl | 46.5 ± 0.7 | 67.5 ± 0.7 |
| C=CC(Br)OC.SC#CCl | 46.1 ± 0.7 | 68.6 ± 0.7 |
| C[C@@H]1[C@@H](Br)OC(=S)[C@]1(C)Cl | -36.9 ± 0.7 | 70.0 ± 2.1 |
| CBr.CC(C=O)C(Cl)=C=S | 9.4 ± 0.7 | 72.1 ± 0.8 |

Reactions of CS[C@]1(C)C[C@@]1(C)C[SiH3]

| product | reaction energy (kcal/mol) | barrier (kcal/mol) |
|---|---|---|
| C=C(C[SiH3])C(C)(C)SC | -7.4 ± 0.6 | 75.6 ± 2.1 |

Reactions of CSC(C)N(C)C(C)C

| product | reaction energy (kcal/mol) | barrier (kcal/mol) |
|---|---|---|
| C/C=[N+](\C)C(C)C.C[S-] | 37.4 ± 0.7 | 41.4 ± 0.6 |
| C=CC.CNC(C)SC | 18.2 ± 0.6 | 71.1 ± 0.6 |

Reactions of O=[C-]C12O[S+]1/C2=C\[SiH3]

| product | reaction energy (kcal/mol) | barrier (kcal/mol) |
|---|---|---|
| O=C1S/C1=C\[SiH3].[C-]#[O+] | -34.0 ± 0.6 | 18.6 ± 2.1 |

Reactions of C[BH2-][SH+]CCO

| product | reaction energy (kcal/mol) | barrier (kcal/mol) |
|---|---|---|
| CBSCCO.[H][H] | -7.0 ± 0.4 | 21.9 ± 0.4 |
| BSCCO.C | -11.8 ± 0.4 | 30.2 ± 0.4 |
| CBS.CCO | -21.0 ± 0.4 | 68.1 ± 0.5 |
| C=C[SH+][BH2-]C.O | 14.6 ± 0.4 | 68.2 ± 0.4 |
| C=[S+][BH2-]C.CO | 28.7 ± 0.4 | 78.8 ± 0.4 |
| C=C.C[BH2-][SH+]O | 32.3 ± 0.4 | 81.2 ± 0.4 |
| C[BH2-][SH+]CC=O.[H][H] | 26.5 ± 0.4 | 94.4 ± 0.5 |

Reactions of OC1=C(S)CC1

| product | reaction energy (kcal/mol) | barrier (kcal/mol) |
|---|---|---|
| C=C(O)C(=C)S | -4.6 ± 0.4 | 37.2 ± 0.5 |
| O=C1CCC1S | -9.7 ± 0.4 | 41.4 ± 0.4 |
| CCC(S)=C=O | -9.2 ± 0.4 | 76.8 ± 0.5 |

Reactions of N=CC1CO1.NOCC=C=S

| product | reaction energy (kcal/mol) | barrier (kcal/mol) |
|---|---|---|
| NOCC#CS[C@H](N)[C@@H]1CO1 | -8.2 ± 0.8 | 21.6 ± 0.8 |
| NO/C=C/C(=S)[C@H](N)[C@H]1CO1 | -32.9 ± 0.8 | 41.3 ± 0.8 |

Reactions of C=C(C(C)=O)C(S)C=O

| product | reaction energy (kcal/mol) | barrier (kcal/mol) |
|---|---|---|
| C=C1O[C@H](O)[C@@H](S)C1=C | 4.2 ± 0.7 | 51.0 ± 0.7 |
| CC1=C2CO[C@H](O1)[C@H]2S | 55.2 ± 0.7 | 58.0 ± 0.7 |
| C=C(C=S)C(C)=O.[C-]#[O+].[H][H] | 32.9 ± 0.6 | 65.1 ± 0.7 |
| CC(=O)[C@H]1CO[C@@H]2S[C@@H]21 | -1.9 ± 0.7 | 67.6 ± 0.7 |
| C=C(C(C)=O)/C(S)=C/O | 1.4 ± 0.6 | 71.3 ± 0.7 |
| C=CC(C)=O.O=CC=S | 26.1 ± 0.6 | 85.9 ± 0.7 |

Reactions of COC(N)(S)N=C(C)C

| product | reaction energy (kcal/mol) | barrier (kcal/mol) |
|---|---|---|
| COC(N)([S-])[NH+]=C(C)C | 11.0 ± 0.6 | 25.8 ± 0.7 |
| COC(=S)N=C(C)C.N | -2.4 ± 0.6 | 35.8 ± 0.6 |
| CC(C)=NC(=N)S.CO | 8.6 ± 0.6 | 49.4 ± 0.6 |

Reactions of CC1C=C(NN)N1

| product | reaction energy (kcal/mol) | barrier (kcal/mol) |
|---|---|---|
| C/C=C\C(=N)NN | -23.3 ± 0.5 | 31.1 ± 0.5 |
| CC1C=C([N-]N)[NH2+]1 | 29.9 ± 0.5 | 63.1 ± 0.5 |
| CC1C/C(=N/N)N1 | -18.4 ± 0.5 | 71.6 ± 0.5 |
| CC1CC(NN)=N1 | -15.1 ± 0.5 | 75.3 ± 0.5 |
| CC(N)C=C=NN | -3.2 ± 0.5 | 79.1 ± 0.5 |